[R]COC(=O)C=C: calculated barriers against R (gas phase, electronic energies; closed-shell steps only; lowest routes found; from a machine-learned potential, ±0.5 kcal/mol)

R = methylsulfonyl: C=CC(=O)OCS(C)(=O)=O → C=C=C(O)OCS(C)(=O)=O

| R | barrier relative to R = H (kcal/mol) | reaction energy (kcal/mol) |
|---|---|---|
| acetoxy | 1.4 | 44.1 |
| carboxymethyl | 1.2 | 44.0 |
| methoxy | -0.6 | 43.6 |
| methylsulfinyl | -8.0 | 39.0 |
| methylsulfonyl | 7.2 | 44.3 |
| silyl | 0.8 | 44.3 |
| trifluoromethoxy | 2.4 | 44.1 |
| ethynyl | 0.9 | 44.3 |
| methoxycarbonyl | 1.6 | 45.3 |
| dihydroxyboryl | 2.3 | 45.5 |
| dimethylphosphino | -0.1 | 43.7 |
| formyl | 1.6 | 43.6 |
| propargyl | 1.3 | 44.0 |
| methoxymethyl | -0.4 | 44.2 |
| amino | 3.4 | 48.5 |
| H | 0.0 | 44.0 |
| 2-furyl | 0.1 | 44.0 |
| fluoromethyl | 0.7 | 44.1 |
| carbamoyl | 2.2 | 44.9 |
| methyl | -0.4 | 43.8 |
| propynyl | 0.2 | 43.9 |
| fluoro | 1.9 | 44.0 |
| cyclobutyl | -0.5 | 44.1 |
| chloro | 1.6 | 43.4 |
| trimethylsilyl | -0.9 | 43.9 |
| aminomethyl | 1.7 | 43.7 |
| methylthio | -0.1 | 45.5 |
| 4-pyridyl | 0.6 | 44.0 |
| acetamido | 2.5 | 46.5 |
| 2-hydroxyethyl | 0.8 | 44.1 |
| acetyl | 1.7 | 44.6 |
(R = H: 77.6 kcal/mol)